Easiest reactions found, calculated (electronic energies, gas phase; relative to separate molecules; from a machine-learned potential, ±0.8 kcal/mol)

reaction, barrier, reaction energy (kcal/mol)
C=CC(S)NN.N=CN=C=C=O >> N=C/N=C1/C[C@@H]([C@H](S)NN)C1=O  6.2  -52.2
C=CC(S)NN.N=CN=C=C=O >> C=CC(NN)S/C(C=O)=N\C=N  22.9  -51.4
C=CC(S)NN.N=CN=C=C=O >> C=CC(NN)SC(O)=C=NC=N  28.7  -26.4